Calculated reaction path (gas phase, no zero-point energy; ±0.7 kcal/mol)

C=C=C(O)C(CO)PS → C=CC(=[OH+])C(CO)P[S-] ([1,5] hydrogen shift)

18
reactant, positions in Å
C 1.05 -0.10 2.92
C 0.75 -0.32 1.67
C 0.42 -0.49 0.41
O 1.07 -1.42 -0.37
C -0.62 0.36 -0.26
C -1.71 -0.46 -0.94
O -1.11 -1.16 -2.03
P 0.08 1.58 -1.50
S 1.38 2.70 -0.28
H 0.55 -0.63 3.72
H 1.82 0.61 3.20
H 0.53 -1.57 -1.15
H -1.10 0.97 0.51
H -2.14 -1.17 -0.22
H -2.50 0.20 -1.30
H -1.77 -1.71 -2.46
H 1.02 0.72 -2.09
H 2.00 1.67 0.31

18
transition state, 10.7 kcal/mol above the reactant
C 1.46 0.08 2.67
C 1.10 0.16 1.40
C 0.36 -0.45 0.42
O 0.82 -1.56 -0.17
C -0.73 0.31 -0.22
C -1.76 -0.51 -0.96
O -1.09 -1.21 -2.02
P 0.06 1.62 -1.41
S 1.24 2.68 -0.12
H 1.05 -0.66 3.33
H 2.17 0.79 3.08
H 0.32 -1.71 -0.99
H -1.23 0.94 0.53
H -2.23 -1.23 -0.29
H -2.52 0.15 -1.37
H -1.72 -1.74 -2.50
H 0.99 0.73 -1.98
H 1.43 1.38 0.76

18
product, -6.0 kcal/mol relative to the reactant
C 2.04 -0.55 2.06
C 1.17 0.21 1.39
C 0.27 -0.32 0.39
O 0.53 -1.54 -0.05
C -0.79 0.46 -0.13
C -1.95 -0.20 -0.82
O -1.44 -1.18 -1.74
P 0.28 1.61 -1.42
S 0.82 3.25 -0.50
H 2.08 -1.62 1.89
H 2.70 -0.12 2.79
H -0.12 -1.77 -0.74
H -1.11 1.25 0.54
H -2.60 -0.69 -0.09
H -2.53 0.55 -1.36
H -2.16 -1.58 -2.22
H 1.41 0.73 -1.41
H 1.11 1.28 1.55

Changing bonds at start, saddle and product (Å; atoms numbered as listed): S9-H18 1.34, 1.58, 2.86; C2-H18 2.71, 1.42, 1.08